Easiest reactions found, calculated (gas phase, electronic energies; reactants and products apart; closed-shell steps only; from a machine-learned potential, ±0.5 kcal/mol)

reaction, barrier, reaction energy (kcal/mol)
BrCCBr >> Br.C=CBr  65  23
BrCCBr >> CC(Br)Br  80  2
BrCCBr >> Br/C=C\Br.[H][H]  115  41
CBC.CC(Br)C(C)(C)C >> C.CBCC(C)(C)C(C)Br  39  -2
CBC.CC(Br)C(C)(C)C >> CB(C)Br.CCC(C)(C)C  41  -33